[1,2] hydrogen shift, calculated reaction energy (electronic energies, gas phase; closed-shell steps only; from a machine-learned potential)

reaction energy in kcal/mol
C/C(Br)=C/O[C@@H](C)[C@H](C)P>>C[C@H](Br)[C]O[C@@H](C)[C@H](C)P  38.3 ± 0.7
NN(CF)PC(=O)F>>N[NH+]([CH-]F)PC(=O)F  67.1 ± 0.6
O=C1CCC=NC1>>[O-]C1=C[NH+]=CCC1  17.0 ± 0.5
C/N=C\C(C)C#N>>CN[C]C(C)C#N  29.5 ± 0.5
CCC[C@@]1([C@@H](C)S)C=CNO1>>CCC[C@@]1([C@@H](C)S)C=C[N-][OH+]1  37.5 ± 0.8
C=NCC(=O)C(=N)N1CS1>>C=[NH+]/C=C(\[O-])C(=N)N1CS1  5.4 ± 0.7
CN1C[SiH2]1>>C[NH+]1[CH-][SiH2]1  39.2 ± 0.3
O=N/C=C1\CC=C=N1>>[O-]/N=C/C1C=CC#[N+]1  1.2 ± 2.1
C[C@@H]1CCC=C[C@H](O)N1C>>C[C-]1CCC=CC(O)[NH+]1C  62.0 ± 0.7
C[C@@H]1C=C(O[C@H](C)O)C=CN1>>CC1=[NH+][CH-]C=C(OC(C)O)C1  23.6 ± 0.8